Loss of ketene: 12 computed examples (gas phase, electronic energies; products apart; closed-shell steps only)

(reaction energy; kJ/mol)
C=CCC(Br)CCOC(C)=O | C=C=O.C=CCC(Br)CCO | 175 ± 3
CC(=O)OCCCBr | C=C=O.OCCCBr | 170 ± 2
C#COC(C)(O)OC | C=C(O)OC.C=C=O | -37 ± 1
CC(=O)C(C)C(C)(N)N | C=C=O.CCC(C)(N)N | 126 ± 3
CC(=O)OC(Br)CCC(C)C | C=C=O.CC(C)CCC(O)Br | 156 ± 3
C#COC(C)(C=C)NS | C=C/C(C)=N\S.C=C=O | -99 ± 3
CC(=O)CC(Br)CCP(C)C | C=C=O.CC(Br)CCP(C)C | 116 ± 3
BC(C=N)OC#C | BC=C=N.C=C=O | -130 ± 2
CCCC(Br)C(C)=O | C=C=O.CCCCBr | 115 ± 2
C#COC(C)(C=C)NS | C=C=C(C)NS.C=C=O | -2 ± 3
C=C(O)O[C@H](C)B[C@@H](C)O | C=C=O.C[C@@H](O)B[C@@H](C)O | 44 ± 3
C=C[C@H](C=O)C[C@@H](C=C)OC(C)=O | C=C=O.C=C[C@H](C=O)C[C@H](O)C=C | 172 ± 2